[1,2] shift of a group, calculated (electronic energies, gas phase; closed-shell steps only)

barrier, reaction energy in kcal/mol
CPCN(C)SC(C)O | C=[PH](C)N(C)SC(C)O | 71 ± 1 | 13 ± 1
CCNOSOC#CCS | CC[NH+]([O-])SOC#CCS | 39 ± 2 | 20 ± 1
O=C1C=CC([O-])(O)C=C1C(F)F | O=C1C=C(C(F)F)C([O-])=CC1O | 18 ± 1 | -2 ± 1
CCCCSC#CC(C)(Cl)Br | CCCCS[C]/C(C)=C(\Cl)Br | 79 ± 1 | 25 ± 1
CNNP(F)CC=N | CNP(=N)(F)CC=N | 63 ± 2 | -35 ± 1
O=C1C=CC([O-])(O)C=C1C(F)F | O=C1C=CC([O-])=C(C(F)F)C1O | 12 ± 1 | -9 ± 1